Dissociation: 6 computed examples (electronic energies, gas phase; from a machine-learned potential)

(barrier; kcal/mol)
CN/C(Br)=C(/N)C(=O)F | C[NH+]=C=C(N)C(=O)F.[Br-] | 35.0 ± 0.7
NNC1(Br)COCN1O | NNC1=[N+](O)COC1.[Br-] | 16.8 ± 0.7
CO[C@H](C)[C@@](N)(Cl)CS | COC(C)C(=[NH2+])CS.[Cl-] | 19.7 ± 0.6
OOC1=NN=C=C2NC2(Cl)C1 | O=C1CC2(Cl)NC2=C=[N+]=N1.[OH-] | 30.6 ± 2.1
CSC(OCO)N(C)C | CSC=[N+](C)C.[O-]CO | 45.0 ± 0.6
CCNC(Cl)CN(C)C | CC/[NH+]=C/CN(C)C.[Cl-] | 21.3 ± 0.6